Partners for C=CC=O: lowest calculated barriers found (electronic energies, gas phase; relative to separate molecules; ±0.4 kcal/mol)

| partner | products | barrier (kcal/mol) | reaction energy (kcal/mol) |
|---|---|---|---|
| dimethylborane | CB(C)C(C)C=O | 4.3 | -33.2 |
| 1,3-butadiene | O=CC1CC=CCC1 | 17.0 | -41.8 |
| hydrazoic acid | O=CC1CNN=N1 | 17.6 | -20.9 |
| 2-methoxybutadiene | COC1=CCCC(C=O)C1 | 18.8 | -42.2 |
| ethanol | CCOC/C=C\O | 20.8 | -9.6 |
| boron trifluoride | O=CC(CF)B(F)F | 40.2 | 22.6 |